Calculated reactions (gas phase, electronic energies; closed-shell steps only; machine-learned potential)

reaction, barrier (kcal/mol)
C[SiH2][C@H](C)C(=O)[C@@H](C)O >> C[SiH2][C@H](C)[C@@]1(O)O[C@@H]1C  51.4 ± 0.6
C[SiH2][C@H](C)C(=O)[C@@H](C)O >> C[SiH2]/C(C)=C(\O)C(C)O  66.2 ± 0.6
C[SiH2][C@H](C)C(=O)[C@@H](C)O >> C=CC(=O)C(C)[SiH2]C.O  70.8 ± 0.6
C[SiH2][C@H](C)C(=O)[C@@H](C)O >> C[SiH2]C(C)/C(O)=C(\C)O  79.0 ± 0.6
C/C([O-])=N/N=N\O >> CC(=O)N/N=N\[O-]  6.5 ± 0.5
C/C([O-])=N/N=N\O >> CN=C=O.N#N.[OH-]  50.7 ± 0.5
CC[C@H]1C[C@@H](CC)[C@@H]1C >> C/C=C/CC.C=CCC  70.0 ± 2.0
C=C1CC(N)PN1Cl >> C=C1CC(N)[PH](Cl)=N1  28.1 ± 2.1
C=C1CC(N)PN1Cl >> NC1CC(CCl)=NP1  41.2 ± 2.1
C=C1CC(N)PN1Cl >> C=C1CC(N)N1PCl  47.8 ± 2.1
C=C1CC(N)PN1Cl >> CC1=[N+](Cl)[P-]C(N)C1  56.0 ± 0.6
C=C1CC(N)PN1Cl >> C=C(C)N(Cl)PC=N  57.7 ± 0.6
C=C1CC(N)PN1Cl >> C=C(CC=N)N(P)Cl  59.9 ± 0.6
CC1(SC#N)CC(N)=N1 >> CC1=NC(N)(N=C=S)C1  23.9 ± 0.6
CC1(SC#N)CC(N)=N1 >> C=C(N)/N=C(\C)SC#N  36.5 ± 0.6
CC1(SC#N)CC(N)=N1 >> C=C(N)/N=C(/C)SC#N  36.6 ± 0.6
CC1(SC#N)CC(N)=N1 >> CC1(SC#N)CC(=N)N1  62.7 ± 0.7
CC1(SC#N)CC(N)=N1 >> CC(C)(N=C=N)SC#N  91.5 ± 0.7
CCC(C#N)(CC)C(C)=S >> C=C(S)C(C#N)(CC)CC  59.7 ± 0.7
CCC(C#N)(CC)C(C)=S >> C=C.CCC(=C=N)C(C)=S  63.2 ± 0.7
CCC(C#N)(CC)C(C)=S >> CC[C@]1(C#N)[C@H](C)[C@]1(C)S  65.4 ± 0.7
CCC(C#N)(CC)C(C)=S >> C=C=S.CCC(=C=N)CC  75.3 ± 0.7
CCC(C#N)(CC)C(C)=S >> CCC1(C(C)=S)[C]NCC1  93.8 ± 0.7
BN(S)C(=S)SC(C)OCBr >> BN1S[C@]1(S)S[C@H](C)OCBr  36.0 ± 0.8
BN(S)C(=S)SC(C)OCBr >> BN(S)C(=S)S.C=COCBr  45.4 ± 0.8
BN(S)C(=S)SC(C)OCBr >> BN(S)C(=S)SCBr.CC=O  62.3 ± 0.8
BN(S)C(=S)SC(C)OCBr >> BN(S)C(=S)OCBr.CC=S  66.2 ± 0.8
BN(S)C(=S)SC(C)OCBr >> BN(S)C(=S)[C@H](Br)O[C@H](C)S  83.0 ± 0.8
CC(=S)C(=S)/C(N)=C\F >> CC1(S)N/C(=C/F)C1=S  43.3 ± 0.6
CC(=S)C(=S)/C(N)=C\F >> C=C1SC1(S)/C(N)=C\F  47.4 ± 0.7
CC(=S)C(=S)/C(N)=C\F >> C=C(S)C(=S)/C(N)=C\F  60.8 ± 0.6
CC(=S)C(=S)/C(N)=C\F >> CC(=S)C(=S)C(=N)CF  64.0 ± 0.6